Loss of formaldehyde, calculated reaction energy and barrier (electronic energies, gas phase; relative to separate molecules; products apart, ions in contact; closed-shell steps only)

reaction energy, barrier in kJ/mol
CO[C@@]1(C#CN)C[C@H]1N(O)S → C=O.NC=C=C1CC1N(O)S: 69 ± 3, 234 ± 3
C=[N+](C)CO → C=O.C=[NH+]C: 26 ± 1, 202 ± 1
C=CC(C)(OC)C1=C(C)C1=S → C/C=C(/C)C1=C(C)C1=S.C=O: 9 ± 3, 171 ± 3
C=C(OC)/C(F)=C/N → C=C=C(F)CN.C=O: 155 ± 2, 302 ± 3
C=C1C=C(C)P(CO)N1 → C=O.Cc1cc(C)p[nH]1: 3 ± 3, 186 ± 3
C#[N+][O-].N#CCO → C=O.[C-]#[N+]O.[C-]#[NH+]: 212 ± 2, 189 ± 2